Retro-[4+2] cycloaddition: 12 computed examples (electronic energies, gas phase; products apart; closed-shell steps only; machine-learned potential, ±0.7 kcal/mol)

(barrier, reaction energy; kcal/mol)
CC1=CSCSC1(C)C=O>>C/C(C=O)=C(\C)C=S.C=S  43.5  +41.1
CC1=CSCSC1(C)C=O>>C/C(C=O)=C(/C)C=S.C=S  44.1  +41.5
CC1=CP(Br)NCN1>>C=N.CC(=N)/C=P\Br  50.8  +51.4
CC/N=C1\N=C=C(C)CN1>>C=C(C)C#N.CCN=C=N  23.5  -24.8
CC1=C=NO[C@@H](S)[C@@H]1C>>C/C=C(\C)C#N.O=CS  2.8  -67.3
OC1CN=COC1>>C=CO.C=NC=O  52.6  +30.0
BC1CN=C=C(C(=O)F)C1>>BC=C.C=C(C#N)C(=O)F  18.5  -9.2
CC1CNC=C(N)O1>>C=CC.N=CC(N)=O  46.3  +2.1
C=NN1C=CCNN1CF>>C=C/C=N/N=C.N=NCF  23.9  +8.5
C=C/N=C/C1(Cl)C=NCC=N1>>C#N.C=C/N=C/C(Cl)=C/N=C  56.6  +24.0
CON1C=C=C(C(C)N)CN1>>C=N.CO/N=C/C#CC(C)N  20.6  -13.1
BC1CN=C=C(C(=O)F)C1>>BC=C.C=NC#CC(=O)F  45.1  +32.3